Isomers by computed energy, kcal/mol (gas phase, no zero-point energy; best shapes found; ±0.7 kcal/mol)

isomer,energy
CC(F)/C=C/CF,0
CC(F)/C=C\CF,2
C=C(CF)CCF,3
FCCC1(F)CC1,8
FCC[C@@H]1C[C@@H]1F,10

---

isomer,energy
O=C=C(F)C#CC1=CCO1,0
O=C1OCC=C=C=C=C1F,10
O=C1C(F)=C=C=C2OCC12,16

---

isomer,energy
C=C1C=CC(F)(N=C=S)C1,0
FC1(N=C=S)CC=C=CC1,40
F[C@@]1(N=C=S)CC2=C[C@H]2C1,51
FC(=S)/N=C1\CC2=CC2C1,62

---

isomer,energy
CC1(C)C=C(S)N=C2CC21,0
CC(C)(C)C1=C(N=C=S)C1,0
CC1(C)CC(S)=NC2=C1C2,14
CC1=C2CC2=NC(C)(S)C1,17
C[C@@]12C[C@@H](S)N=C3C[C@]31C2,18
CC1(C)CC(S)N=C2C=C21,21

---

isomer,energy
C=C(Br)CCl,0
ClC/C=C\Br,1
C=CC(Cl)Br,3
Cl[C@@H]1C[C@@H]1Br,11

---

isomer,energy
O=C1CC=C[C@@H](F)[C@@]1(O)Br,0
O=C1[C@H](F)[C@@H]2CC[C@@]1(Br)O2,7
O=C(Br)C(=O)CC/C=C\F,11
O=CCCC(=O)/C(Br)=C/F,16
O=C1CC[C@@H]2O[C@@]1(Br)[C@@H]2F,17
OC1=CC[C@@H]2O[C@@]1(Br)[C@@H]2F,26
O=C1CC[C@@H]2[OH+][C@@]1(Br)[C-]2F,102